Loss of methanethiol, calculated (gas phase, electronic energies; closed-shell steps only; from a machine-learned potential)

barrier in kcal/mol
- OB(O)CS → CS.O=BO: 73.2 ± 0.3
- C[Si](C)(C)CS → C=[Si](C)C.CS: 93.4 ± 0.5
- CSCS → C=S.CS: 42.0 ± 0.3
- C=C(C)CS → C#CC.CS: 111.8 ± 2.0
- C[C@@H](/C=N/O)[C@@H](O)CS → CC(C=O)/C=N/O.CS: 104.4 ± 0.6
- CN(C)CS → C=NC.CS: 91.0 ± 0.4
- CC(C)CS → C=CC.CS: 87.9 ± 2.0
- CCSCNC(S)OC → CCSCNC=O.CS: 70.4 ± 0.6
- CC(C)(C)CS → C=C(C)C.CS: 89.3 ± 0.4
- COC(C)(S)S → CC(=O)S.CS: 76.3 ± 0.5